Loss of water: 25 computed examples (gas phase, no zero-point energy; products apart; closed-shell steps only; machine-learned potential)

barrier, reaction energy in kJ/mol
ONOO | O.O=[NH+][O-] | 39 ± 1 | -225 ± 1
C=C[C@@H](CCO)C[C@H](C=C)C(F)(F)F | C=CC(C=C)CC(C=C)C(F)(F)F.O | 310 ± 4 | 48 ± 4
OCCCCBr | C=CCCBr.O | 302 ± 2 | 52 ± 2
O=C(O)CCSCO | O.O=C=CCSCO | 331 ± 2 | 153 ± 2
COC(Br)CCCO | C=CCC(Br)OC.O | 294 ± 2 | 49 ± 2
O=C(O)CCCC(Br)C1CC1 | O.O=C=CCCC(Br)C1CC1 | 351 ± 3 | 159 ± 3
CC/N=N/CC(=O)CC(O)F | CC/N=N/CC(=O)/C=C\F.O | 310 ± 3 | 97 ± 3
OC#CC1CC(O)(O)O1 | O.O=C1CC(C#CO)O1 | 174 ± 2 | -5 ± 2
C=C1CN=NC(O)C1=O | C=C1C=NN=CC1=O.O | 235 ± 3 | 21 ± 3
C[C@@]1(N)NCC[C@@](O)(CF)O1 | CC(=N)NCCC(=O)CF.O | 200 ± 3 | 72 ± 3
C=C=C(Br)C(C)CO | C=C=C(Br)C(=C)C.O | 299 ± 2 | 38 ± 2
C[C@]1(N)[C@H](Br)[C@@]1(C)O | C=C1[C@@H](Br)[C@]1(C)N.O | 341 ± 2 | 117 ± 2
CCC(O)(CO)CO | CC=C(CO)CO.O | 285 ± 1 | 78 ± 1
C[C@@](O)(CNN)[C@@H](F)C=N | C=C(CNN)C(F)C=N.O | 312 ± 3 | 90 ± 3
CCC(Br)CCO | C=CC(Br)CC.O | 289 ± 2 | 52 ± 2
CCC(N)(O)CNC | C/C=C(/N)CNC.O | 213 ± 2 | 73 ± 2
C=C[C@@H](CO)C[C@H](Cl)C=C | C=CC(=C)CC(Cl)C=C.O | 299 ± 3 | 31 ± 3
O=C(CNCO)C1=CCC1 | C=NCC(=O)C1=CCC1.O | 244 ± 3 | 57 ± 3
OCCCCC(S)Br | C=CCCC(S)Br.O | 303 ± 2 | 48 ± 2
C/C=C(\O)C(C)F | CC=C=C(C)F.O | 378 ± 2 | 131 ± 2
O=C(O)CCCC(Br)OC(F)(F)F | O.O=C=CCCC(Br)OC(F)(F)F | 330 ± 4 | 159 ± 4
N#CCCCC(Br)C(=O)O | N#C[C@@H]1CC[C@@H](Br)C1=O.O | 344 ± 3 | 77 ± 3
N[C@@H](S)[C@@H](O)CCNO | NC(S)/C=C/CNO.O | 310 ± 3 | 73 ± 3
NCC(=O)C/C=N/O | N#CCC(=O)CN.O | 263 ± 2 | -124 ± 2
C=C[C@@H](O)[C@@](C)(F)C(=C)C | C=C=CC(C)(F)C(=C)C.O | 345 ± 3 | 104 ± 3